Reactions found by calculation (gas phase, no zero-point energy; reactants and products apart; closed-shell steps only; machine-learned potential)

CSC1=C[CH:1](N)[CH2:2][O:3]1 → CSC(/C=[C:1](/N)[CH3:2])=[O:3] (rearrangement): broken C1–H4, C2–O3; formed C2–H4; Ea = 59.6 ± 0.6 kcal/mol, ΔE = -22.5 ± 0.6 kcal/mol

CSC1=C[CH:1]([NH2:2])[CH2:3]O1 → CSc1c[cH:1][cH:3]o1.[NH3:2] (loss of ammonia): broken C1–N2, C3–H4; formed N2–H4; Ea = 66.0 ± 0.6 kcal/mol, ΔE = -1.6 ± 0.6 kcal/mol

CSC1=[CH:1][CH:2]([NH2:3])CO1 → CSC(OC[CH:2]=[NH:3])=[CH2:1] (rearrangement): broken C1–C2, N3–H4; formed C1–H4; Ea = 68.7 ± 0.6 kcal/mol, ΔE = 16.2 ± 0.6 kcal/mol

CSC1=C[CH:1]([NH2:2])[CH2:3]O1 → CS/C(=C/[CH:1]=[NH:2])O[CH3:3] (rearrangement): broken C1–C3, N2–H4; formed C3–H4; Ea = 100.8 ± 0.6 kcal/mol, ΔE = 13.0 ± 0.6 kcal/mol

---

CC(N)=[C:1]=C(N)[SH:2] → C/C(N)=[CH:1]/C(N)=[S:2] ([1,3] hydrogen shift): broken S2–H3; formed C1–H3; Ea = 27.9 ± 0.5 kcal/mol, ΔE = -42.1 ± 0.5 kcal/mol

CC(N)=C=C([NH2:1])[SH:2] → CC(N)=C=C([NH3+:1])[S-:2] ([1,3] hydrogen shift): broken S2–H3; formed N1–H3; Ea = 32.5 ± 0.5 kcal/mol, ΔE = 20.0 ± 0.5 kcal/mol

CC(=C=C(S)[NH2:2])[NH2:1] → CC(=C=C(S)[NH3+:2])[NH-:1] ([1,5] hydrogen shift): broken N1–H3; formed N2–H3; Ea = 40.4 ± 0.5 kcal/mol, ΔE = 39.9 ± 0.5 kcal/mol

CC(N)=[C:1]=C(S)[NH2:2] → C/C(N)=[CH:1]\C(S)=[NH:2] ([1,3] hydrogen shift): broken N2–H3; formed C1–H3; Ea = 43.7 ± 0.5 kcal/mol, ΔE = -22.6 ± 0.5 kcal/mol

---

C[B:1]1[CH2:2][NH:3][O:4]1 → C[B:1]=[O:4].[CH2:2]=[NH:3] (retro-[2+2] cycloaddition): broken B1–C2, N3–O4; Ea = 26.6 ± 0.3 kcal/mol, ΔE = -36.9 ± 0.4 kcal/mol

C[B:1]1ON[CH2:2]1 → C[BH-:1]1O[NH+]=[CH:2]1 ([1,2] hydrogen shift): broken C2–H3; formed B1–H3; Ea = 38.6 ± 0.3 kcal/mol, ΔE = 27.4 ± 0.3 kcal/mol

C[B:1]1O[NH:3][CH2:2]1 → C[BH:1]O[N:3]=[CH2:2] (rearrangement): broken B1–C2, N3–H4; formed B1–H4; Ea = 75.9 ± 0.3 kcal/mol, ΔE = -2.5 ± 0.3 kcal/mol

---

C[C@H](S)[C@H:1](C)[O:2][NH:3]C#[C:4]O → CC(S)[C:1](C)=[O:2].O[CH:4]=C=[NH:3] (fragmentation): broken C1–H5, O2–N3; formed C4–H5; Ea = 22.5 ± 0.7 kcal/mol, ΔE = -48.0 ± 0.7 kcal/mol

C[C@@H]([C@H](C)ONC#[C:2]O)[SH:1] → C[C@H]1[C@H](C)ON[C][C@H:2](O)[S:1]1 (rearrangement): broken S1–H3; formed S1–C2, C2–H3; Ea = 29.1 ± 0.8 kcal/mol, ΔE = -18.9 ± 0.7 kcal/mol

C[C@@H]([C@H](C)ONC#[C:2]O)[SH:1] → C[C@H]1[C@H](C)ON[C][C@@H:2](O)[S:1]1 (rearrangement): broken S1–H3; formed S1–C2, C2–H3; Ea = 32.0 ± 0.7 kcal/mol, ΔE = -19.7 ± 0.7 kcal/mol

C[C@@H]([C@H](C)S)[O:1][NH:2]C#[C:3]O → C[C@@H]([C@H](C)S)[O:1][C:3](O)=C=[NH:2] ([1,3] shift of a group): broken O1–N2; formed O1–C3; Ea = 40.1 ± 2.1 kcal/mol, ΔE = -51.2 ± 0.7 kcal/mol

C[C@H](S)[C@H](C)ONC#[C:1][OH:2] → C[C@H](S)[C@H](C)O[NH+]=C=[CH:1][O-:2] ([1,2] hydrogen shift): broken O2–H3; formed C1–H3; Ea = 56.2 ± 0.7 kcal/mol, ΔE = -9.7 ± 0.7 kcal/mol

---

CN/C=[N:1]/C(CBr)(ON)[SH:2] → CN/C=[NH+:1]/C(CBr)(ON)[S-:2] ([1,3] hydrogen shift): broken S2–H3; formed N1–H3; Ea = 33.3 ± 0.7 kcal/mol, ΔE = 12.3 ± 0.7 kcal/mol

CN/C=N/[C:1](CBr)([SH:2])[O:3]N → CN/C=N/[C:1](CBr)=[S:2].N[OH:3] (fragmentation): broken C1–O3, S2–H4; formed O3–H4; Ea = 45.3 ± 0.7 kcal/mol, ΔE = 8.1 ± 0.7 kcal/mol

C[NH:1]/C=[N:2]/C(S)(CBr)ON → C/[N:1]=C/[NH:2]C(S)(CBr)ON ([1,3] hydrogen shift): broken N1–H3; formed N2–H3; Ea = 52.1 ± 0.7 kcal/mol, ΔE = 5.1 ± 0.7 kcal/mol

CN/[CH:1]=N/[C:2](S)(CBr)[O:3][NH2:4] → CN[CH2:1]/N=[C:2](\S)CBr.[O:3]=[NH:4] (fragmentation): broken C2–O3, N4–H5; formed C1–H5; Ea = 55.3 ± 0.7 kcal/mol, ΔE = 38.1 ± 0.7 kcal/mol

---

C/[CH:1]=N/C(=C/F)N1[CH2:2][CH2:3]1 → C[CH:1]1[N-]/C(=C/F)[N+](=[CH2:3])[CH2:2]1 ([1,5] shift of a group): broken C2–C3; formed C1–C2; Ea = 61.8 ± 0.6 kcal/mol, ΔE = 19.2 ± 0.6 kcal/mol

F/[CH:2]=C(/N=C/[CH3:1])N1CC1 → F[CH2:2]/C(=N\C=[CH2:1])N1CC1 ([1,5] hydrogen shift): broken C1–H3; formed C2–H3; Ea = 62.7 ± 0.6 kcal/mol, ΔE = -1.0 ± 0.6 kcal/mol

C/[CH:1]=N/[C:2](=C/F)[N:3]1C[CH2:4]1 → C1[N:3]=[CH:4]1.C[CH2:1]N=[C:2]=CF (fragmentation): broken C2–N3, C4–H5; formed C1–H5; Ea = 65.4 ± 0.6 kcal/mol, ΔE = 48.6 ± 0.6 kcal/mol

F/C=C(N1CC1)/[N:2]=C/[CH3:1] → F/C=C(\N1CC1)[NH:2]C=[CH2:1] ([1,3] hydrogen shift): broken C1–H3; formed N2–H3; Ea = 71.3 ± 0.6 kcal/mol, ΔE = 7.3 ± 0.6 kcal/mol

---

NC1=C[O:1][NH:2]1 → NC(C=[O:1])=[NH:2] (ring opening): broken O1–N2; Ea = 16.6 ± 0.3 kcal/mol, ΔE = -72.4 ± 0.4 kcal/mol

N[C:1]1=[CH:2]ON1 → N[CH:1]1NO[C:2]1 ([1,2] hydrogen shift): broken C2–H3; formed C1–H3; Ea = 56.2 ± 0.3 kcal/mol, ΔE = 34.7 ± 0.4 kcal/mol

---

SC1S[CH2:4]C1=[S:3].SN[CH:2]=[CH2:1] → SN[C@H:2]([CH3:1])[S:3]C1=[CH:4]S[C@@H]1S (addition): broken C4–H5; formed C1–H5, C2–S3; Ea = 24.4 ± 0.7 kcal/mol, ΔE = -18.9 ± 0.7 kcal/mol

---

SS/C(=C/[NH2:1])[CH2:2][Cl:3] → SSC(C=[NH:1])=[CH2:2].[ClH:3] (loss of hydrogen chloride): broken N1–H4, C2–Cl3; formed Cl3–H4; Ea = 20.9 ± 0.5 kcal/mol, ΔE = 18.4 ± 0.5 kcal/mol

SS/C(=C/[NH2:1])[CH2:2]Cl → SS/C(C=[NH:1])=[CH:2]/Cl.[H:3][H:4] (loss of hydrogen): broken N1–H3, C2–H4; formed H3–H4; Ea = 73.8 ± 0.5 kcal/mol, ΔE = 37.2 ± 0.5 kcal/mol

---

CC(=C(F)C(Cl)=[O:2])[CH3:1] → CC(/C(F)=C(/Cl)[OH:2])=[CH2:1] ([1,5] hydrogen shift): broken C1–H3; formed O2–H3; Ea = 40.4 ± 0.6 kcal/mol, ΔE = 19.9 ± 0.6 kcal/mol

C[C:1](C)=C(F)C(Cl)=[O:2] → C[C:1]1(C)C(F)=C(Cl)[O:2]1 (ring closure (ring of 4)): formed C1–O2; Ea = 60.5 ± 0.6 kcal/mol, ΔE = 35.6 ± 0.6 kcal/mol

CC(C)=[C:1](F)[C:2](=O)[Cl:3] → CC(C)=[C:1](F)[Cl:3].[O+]#[C-:2] (loss of carbon monoxide): broken C1–C2, C2–Cl3; formed C1–Cl3; Ea = 67.8 ± 0.7 kcal/mol, ΔE = 10.2 ± 0.6 kcal/mol

---

C#[C:1]F.C[S+](C)[CH2-:2] → [CH-]=[C:1](F)[CH2:2][S+](C)C (addition): formed C1–C2; Ea = 7.7 ± 0.5 kcal/mol, ΔE = -22.6 ± 0.5 kcal/mol

C[S+:3](C)[CH2-:2].FC#[CH:1] → C[S:3]C.F[C][CH:1]=[CH2:2] (substitution at carbon): broken C2–S3; formed C1–C2; Ea = 30.1 ± 0.5 kcal/mol, ΔE = -31.6 ± 0.5 kcal/mol

---

C[C:1]#C[O:2][CH:3](Cl)[CH2:4]N → C[CH:1]=C=[O:2].N/[CH:4]=[CH:3]\Cl (fragmentation): broken O2–C3, C4–H5; formed C1–H5; Ea = 41.0 ± 0.6 kcal/mol, ΔE = -16.6 ± 0.6 kcal/mol

CC#CO[CH:1]([Cl:2])[CH2:3]N → CC#CO/[CH:1]=[CH:3]/N.[ClH:2] (loss of hydrogen chloride): broken C1–Cl2, C3–H4; formed Cl2–H4; Ea = 54.8 ± 0.6 kcal/mol, ΔE = 19.7 ± 0.6 kcal/mol